Computed reactions, easiest found (gas phase, no zero-point energy; reactants and products apart; from a machine-learned potential)

reaction, barrier, reaction energy (kJ/mol)
CSC1CO1.O=CO>>CSC(O)COC=O  229 ± 3  -124 ± 2
CSC1CO1.O=CO>>CS[C@@H]1O[C@H]1C=O.O  335 ± 2  34 ± 2
CSC1CO1.O=CO>>CSC1(C(O)O)CO1  336 ± 2  -19 ± 2
C=P(C)(C)C.OCC1CO1>>CP1(C)(C)CCC(CO)O1  165 ± 4  -247 ± 3
C=P(C)(C)C.OCC1CO1>>CP(C)C.C[C@@H](O)[C@@H]1CO1  237 ± 9  -129 ± 3
C=P(C)(C)C.OCC1CO1>>CP(C)(C)(O)CCC1CO1  272 ± 3  -118 ± 3
C=P(C)(C)C.OCC1CO1>>C[PH](C)(C)CC1(CO)CO1  373 ± 3  24 ± 3